Calculated reaction path (gas phase, no zero-point energy; machine-learned potential, ±3 kJ/mol)

CC1(C)CCCC1(C)Br → Br.C=C1CCCC1(C)C (loss of hydrogen bromide)

Reactant (Å):
C -1.28 1.07 0.44
C 0.16 0.55 0.37
C 0.87 0.98 1.65
C 0.84 1.09 -0.90
C 0.48 0.12 -2.04
C -0.22 -1.08 -1.37
C 0.14 -0.97 0.11
C -0.73 -1.81 1.03
Br 1.99 -1.70 0.28
H -1.87 0.80 -0.44
H -1.26 2.16 0.49
H -1.80 0.71 1.33
H 0.82 2.07 1.75
H 1.92 0.68 1.64
H 0.40 0.55 2.53
H 1.92 1.11 -0.75
H 0.52 2.12 -1.10
H 1.37 -0.20 -2.56
H -0.18 0.58 -2.78
H -1.30 -1.00 -1.46
H 0.08 -2.04 -1.78
H -0.44 -1.68 2.07
H -1.77 -1.51 0.92
H -0.64 -2.86 0.78

Transition state (Å), 170 kJ/mol above it:
C -1.28 1.35 0.42
C 0.08 0.60 0.38
C 0.83 0.78 1.69
C 0.87 1.01 -0.88
C 0.17 0.29 -2.03
C -0.34 -1.01 -1.39
C -0.36 -0.78 0.06
C -0.72 -1.78 1.01
Br 2.43 -2.14 0.27
H -1.86 1.23 -0.49
H -1.05 2.41 0.55
H -1.88 1.02 1.27
H 1.09 1.84 1.80
H 1.73 0.18 1.68
H 0.21 0.50 2.54
H 1.89 0.64 -0.77
H 0.89 2.09 -1.00
H 0.85 0.09 -2.86
H -0.66 0.87 -2.42
H -1.29 -1.40 -1.76
H 0.41 -1.82 -1.49
H -0.93 -1.43 2.01
H -1.39 -2.55 0.64
H 0.34 -2.24 1.02

Product (Å), at 73 kJ/mol:
C -1.32 1.51 0.45
C -0.06 0.64 0.38
C 0.73 0.79 1.67
C 0.77 1.00 -0.86
C 0.07 0.29 -2.02
C -0.35 -1.06 -1.41
C -0.48 -0.80 0.08
C -0.87 -1.70 0.98
Br 2.69 -2.70 0.48
H -1.92 1.42 -0.46
H -1.03 2.56 0.56
H -1.94 1.22 1.29
H 1.04 1.82 1.80
H 1.62 0.16 1.66
H 0.13 0.51 2.54
H 1.78 0.59 -0.74
H 0.86 2.07 -1.00
H 0.71 0.17 -2.89
H -0.80 0.86 -2.33
H -1.28 -1.45 -1.83
H 0.42 -1.81 -1.58
H -0.92 -1.46 2.04
H -1.18 -2.69 0.69
H 1.36 -2.21 0.70

Bond lengths, start to saddle to product (Å; atoms in order): C7-Br9 1.99, 3.11, 3.72; C8-H24 1.09, 1.15, 2.31; Br9-H24 2.92, 2.23, 1.43